Computed reactions, easiest found (gas phase, electronic energies; reactants and products apart; closed-shell steps only; from a machine-learned potential)

Reactions of C=C(N)[C@@]12N[C@@H]1N2Br

| product | barrier (kJ/mol) | reaction energy (kJ/mol) |
|---|---|---|
| C=C(N)/C(C=N)=N\Br | 64 ± 2 | -198 ± 2 |
| C=C(N)C(=N)/C=N/Br | 81 ± 2 | -210 ± 2 |

Reactions of COC(C)(N)/C=C(/C)O

| product | barrier (kJ/mol) | reaction energy (kJ/mol) |
|---|---|---|
| CC(=N)/C=C(/C)O.CO | 203 ± 3 | -7 ± 3 |
| C.CO/C(N)=C/C(C)=O | 243 ± 3 | -38 ± 3 |

Reactions of C=NN1CC(N)C1

| product | barrier (kJ/mol) | reaction energy (kJ/mol) |
|---|---|---|
| C=NN1[CH-]C([NH3+])C1 | 314 ± 2 | 310 ± 2 |
| [CH]NN1CC(N)C1 | 344 ± 2 | 177 ± 2 |
| C=NN(C)CC=N | 381 ± 2 | -18 ± 2 |

Reactions of NC/N=C\C1CCCO1

| product | barrier (kJ/mol) | reaction energy (kJ/mol) |
|---|---|---|
| C=N/C=C1\CCCO1.N | 206 ± 3 | 29 ± 3 |
| C=N.N=CC1CCCO1 | 243 ± 3 | 70 ± 3 |
| N/C=N\C=C\CCCO | 277 ± 3 | -23 ± 3 |
| N/C=N/C=C/CCCO | 279 ± 3 | -29 ± 3 |
| N/C=N/C=C\CCCO | 285 ± 3 | -27 ± 3 |
| C=CCO/C=C\NCN | 315 ± 3 | 79 ± 3 |
| NCN=C=CCCCO | 336 ± 3 | 57 ± 3 |
| C=CCC(O)/C=N\CN | 355 ± 3 | 38 ± 3 |
| NC/N=C\C=C/CCO | 363 ± 3 | 28 ± 3 |

Reactions of C=C(N)C=C=N.OC1C=C1CS

| product | barrier (kJ/mol) | reaction energy (kJ/mol) |
|---|---|---|
| N=C=CC(=N)C[C@@]1(CS)C[C@@H]1O | 65 ± 4 | -203 ± 4 |
| C=C(N)[C@@H](C#N)[C@@H]1[C@@H](O)[C@H]1CS | 83 ± 4 | -282 ± 4 |

Reactions of FC(=S)N1CCCO1

| product | barrier (kJ/mol) | reaction energy (kJ/mol) |
|---|---|---|
| O=CCC/N=C(/F)S | 179 ± 2 | -116 ± 2 |
| FC12OCCCN1S2 | 208 ± 9 | -42 ± 2 |
| O=CCC/N=C(\F)S | 472 ± 3 | -112 ± 2 |